Calculated reactions, lowest barriers found (electronic energies, gas phase; reactants and products apart; machine-learned potential)

**CS[SiH2]C(C)Cl**
1. CC[SiH](Cl)SC; barrier 53 ± 1 kcal/mol   reaction energy -41 ± 1 kcal/mol
2. C/C=[SiH]/SC.Cl; barrier 75 ± 2 kcal/mol   reaction energy +38 ± 1 kcal/mol  (loss of hydrogen chloride)
3. CC(Cl)[SiH2]CS; barrier 76 ± 1 kcal/mol   reaction energy +14 ± 1 kcal/mol
4. C[C@H](Cl)[Si@@H]1CS1.[H][H]; barrier 80 ± 1 kcal/mol   reaction energy +30 ± 1 kcal/mol  (loss of hydrogen)
5. CS[Si@H]1C[C@@H]1Cl.[H][H]; barrier 92 ± 1 kcal/mol   reaction energy +47 ± 1 kcal/mol  (loss of hydrogen)


**C=N/C(C)=C\P.O=C1OC1=C=S**
1. C=[N+](/C(C)=C\P)/C([S-])=C1\OC1=O; barrier -1 ± 1 kcal/mol   reaction energy -16 ± 1 kcal/mol  (addition)
2. C=NC(C)(C=P)/C(S)=C1\OC1=O; barrier 11 ± 1 kcal/mol   reaction energy -30 ± 1 kcal/mol  (addition)


**C=C(C)C(C)(F)C=O**
1. CC(C)=C(C)F.[C-]#[O+]; barrier 46 ± 1 kcal/mol   reaction energy -2 ± 1 kcal/mol  (loss of carbon monoxide)
2. C=C(C)C(=C)C=O.F; barrier 59 ± 1 kcal/mol   reaction energy +11 ± 1 kcal/mol  (loss of hydrogen fluoride)
3. C=C1C[C@H](O)[C@@]1(C)F; barrier 61 ± 1 kcal/mol   reaction energy +12 ± 1 kcal/mol
4. C=C1C[C@H](O)[C@]1(C)F; barrier 62 ± 1 kcal/mol   reaction energy +13 ± 1 kcal/mol
5. C/C(F)=C\O.C=C=C; barrier 72 ± 1 kcal/mol   reaction energy +50 ± 1 kcal/mol
6. C=C(C)C(C)=C=O.F; barrier 73 ± 1 kcal/mol   reaction energy +10 ± 1 kcal/mol  (loss of hydrogen fluoride)
7. C=C1COCC1(C)F; barrier 77 ± 2 kcal/mol   reaction energy +4 ± 1 kcal/mol